Calculated reactions and barriers (gas phase, electronic energies; products apart; closed-shell steps only; from a machine-learned potential, ±0.7 kcal/mol)

reactant: C/C(=C\Cl)[C:1](C(C)Cl)([NH2:2])[NH2:3]
product: C/C(=C\Cl)[C:1](C(C)Cl)=[NH:2].[NH3:3]
bonds: broken C1-N3, N2-H4; formed N3-H4
barrier: 58.4 kcal/mol
reaction energy: 12.6 kcal/mol

reactant: C/C(=C\Cl)[C:1](N)([NH2:2])[CH:3](C)Cl
product: C/C(=C\Cl)[C:1](N)=[NH:2].C[CH2:3]Cl
bonds: broken C1-C3, N2-H4; formed C3-H4
barrier: 76.8 kcal/mol
reaction energy: 9.9 kcal/mol